Computed reactions, easiest found (electronic energies, gas phase; relative to separate molecules; products apart, ions in contact; closed-shell steps only)

reaction, reaction energy, barrier (kcal/mol)
ClCCc1ccc(Cl)cc1.c1ccoc1>>ClCCC1=C[C@@H]2C(Cl)=C[C@H]1[C@@H]1C=CO[C@@H]12  12.9 ± 1.1  40.0 ± 1.1
ClCCc1ccc(Cl)cc1.c1ccoc1>>ClCCC1=C[C@@H]2C(Cl)=C[C@H]1[C@@H]1OC=C[C@@H]12  12.2 ± 1.1  40.5 ± 1.1
CC(Cl)Oc1ccccc1.c1ccoc1>>C[C@@H](Cl)OC1=C[C@H]2C=C[C@@H]1[C@H]1OC=C[C@@H]21  13.4 ± 1.1  41.2 ± 1.1
CC(=O)OC(C)Cl.c1ccoc1>>C[C@@H](Cl)O[C@]1(C)O[C@@H]2C=C[C@H]1O2  18.8 ± 0.8  38.2 ± 0.8
CC(=O)OC(C)Cl.c1ccoc1>>CC(=O)O[C@@](C)(Cl)[C@H]1C=CCO1  -2.2 ± 0.8  66.1 ± 0.9
CC(=O)OC(C)Cl.c1ccoc1>>CC(=O)O[C@@H](Cl)C[C@H]1C=CCO1  -2.0 ± 0.8  67.9 ± 0.8
CC(=O)OC(C)Cl.c1ccoc1>>C[C@@H](Cl)O[C@@](C)(O)c1ccoc1  -0.4 ± 0.8  76.6 ± 0.9
COC(=O)CCCl.c1ccoc1>>CO[C@@]1(CCCl)O[C@H]2C=C[C@@H]1O2  21.9 ± 0.8  42.7 ± 0.8
COC(=O)CCCl.c1ccoc1>>CO/C(=C\CCl)OC1CC=CO1  23.5 ± 0.8  54.3 ± 0.8
COC(=O)CCCl.c1ccoc1>>COC(=O)[C@@H](CCl)[C@H]1C=CCO1  -4.4 ± 0.8  60.4 ± 0.8
COC(=O)CCCl.c1ccoc1>>COC(=O)CCc1ccco1.Cl  -9.8 ± 0.8  63.1 ± 0.8
COC(=O)CCCl.c1ccoc1>>O=C(CCCl)OCC1C=CCO1  -4.4 ± 0.8  65.8 ± 0.8
CC#CC(C)Cl.NN>>CC=C=C(C)Cl.NN  0.7 ± 0.6  48.4 ± 0.6
CC(O)Cl.NN>>CC=O.N[NH3+].[Cl-]  -10.0 ± 0.4  0.7 ± 0.4
CC(Cl)CC(=O)O.NN>>CC(Cl)CC(O)(O)NN  -3.0 ± 0.6  39.1 ± 0.6
CC(Cl)CC(=O)O.NN>>CC(CC(=O)O)[NH2+]N.[Cl-]  -15.5 ± 0.6  49.8 ± 0.7
NN.O=C(O)CCCl>>NNC(=O)CCCl.O  -7.3 ± 0.6  47.1 ± 0.6
NN.O=C(O)CCCl>>CCCl.NNC(=O)O  -11.4 ± 0.6  69.0 ± 0.6